Isomers by computed energy, kJ/mol (electronic energies, gas phase; best shapes found; ±3 kJ/mol)

CO[C@H]1C(=O)NC(=O)[C@H]1CCl  0
COC(CCCl)C(=O)N=C=O  63
CO[C@H]1C(O)=NC(=O)[C@H]1CCl  70

OCC12C[NH2+][BH-](F)C1O2  0
NCC([BH2-]F)(C#[O+])CO  114
NCC(F)([BH2-]C#[O+])CO  137
BC(=O)C(F)(CN)CO  238